Computed reactions, easiest found (gas phase, no zero-point energy; closed-shell steps only; from a machine-learned potential)

**CC=C=Cc1ccc(Cl)cc1**

| product | reaction energy (kJ/mol) | barrier (kJ/mol) | kind |
|---|---|---|---|
| CC1=CC=C2C=CC(Cl)=CC12 | -2 ± 3 | 272 ± 3 |  |
| C=C/C=C\c1ccc(Cl)cc1 | -46 ± 3 | 295 ± 3 | [1,3] hydrogen shift |
| C/C=C1/[C@@H]2C(Cl)=CC=C3[C@@H]2[C@H]31 | +309 ± 3 | 463 ± 4 |  |

* * *

**CN(C)C=C=CC[N+](=O)[O-]**

| product | reaction energy (kJ/mol) | barrier (kJ/mol) | kind |
|---|---|---|---|
| C=C/C(=C\N(C)C)ON=O | -44 ± 3 | 168 ± 3 | [2,3] sigmatropic shift |
| C[N+](C)=C=C=CCN([O-])O | +184 ± 9 | 236 ± 3 | [1,6] hydrogen shift |
| CN(C)C=C=CCON=O | +12 ± 3 | 251 ± 3 | [1,2] shift of a group |
| CN(C)C=C=C/C=[N+](\[O-])O | +33 ± 3 | 281 ± 3 | [1,3] hydrogen shift |

* * *

**CC=C=CS(C)(=O)=O**

| product | reaction energy (kJ/mol) | barrier (kJ/mol) | kind |
|---|---|---|---|
| CC#CC=S(C)(=O)O | +156 ± 2 | 226 ± 2 | [1,5] hydrogen shift |
| CC=C=C=S(C)(=O)O | +192 ± 2 | 247 ± 2 | [1,3] hydrogen shift |
| C=C/C=C\S(C)(=O)=O | -47 ± 2 | 290 ± 2 | [1,3] hydrogen shift |
| CS(=O)(O)=CC1=CC1 | +238 ± 2 | 305 ± 2 |  |
| C/C=C(\C)C=S(=O)=O | +2 ± 2 | 326 ± 2 | [1,3] shift of a group |
| CC1=CC=S(C)(=O)O1 | +79 ± 2 | 327 ± 3 |  |
| C=S1(=O)C=CC(C)O1 | +97 ± 2 | 431 ± 3 |  |